Calculated reaction energies (gas phase, no zero-point energy; reactants and products apart; closed-shell steps only; ±1.9 kJ/mol)

From C/C(O)=N\F.C/N=N\C
- C/N=N\C.CC(=O)NF: energy change -5 kJ/mol
- C=C(O)N(F)N(C)NC: energy change 34 kJ/mol
- C=NN(C)C(C)(O)NF: energy change -69 kJ/mol

From O=C1O[C@]2(O)C[C@H]1CCC2=O
- O=C1CCC(C(=O)O)CC1=O: energy change 32 kJ/mol
- O=C1CCC(C(=O)O)C=C1O: energy change 11 kJ/mol
- O=C1CC(C(=O)O)CC=C1O: energy change 8 kJ/mol
- O=C1O[C@]2(O)C[C@H]1CC=C2O: energy change 47 kJ/mol
- O=C1CCC2=C(O)OC1(O)C2: energy change 228 kJ/mol
- O.O=C1CCC2C=C1OC2=O: energy change 278 kJ/mol
- CC1CCC(=O)C(=O)OC1=O: energy change 67 kJ/mol

From N[C@H](F)CO[C@H]1CSCN1
- F.N=CCOC1CSCN1: energy change 79 kJ/mol
- C=N[C@H](CS)OC[C@H](N)F: energy change 65 kJ/mol